Easiest reactions found, calculated (gas phase, electronic energies; products apart; closed-shell steps only; machine-learned potential)

# CCC/C(Br)=C(/Br)CC
1. C=C.C=C(Br)C(Br)CC; barrier 252 ± 3 kJ/mol; ΔE 109 ± 3 kJ/mol
2. Br.CC=C=C(Br)CCC; barrier 288 ± 3 kJ/mol; ΔE 125 ± 3 kJ/mol
3. Br.CCC=C=C(Br)CC; barrier 289 ± 3 kJ/mol; ΔE 125 ± 3 kJ/mol
4. C=C(Br)/C(Br)=C/C.CC; barrier 325 ± 9 kJ/mol; ΔE 97 ± 3 kJ/mol
5. C.C=C(Br)/C(Br)=C/CC; barrier 356 ± 3 kJ/mol; ΔE 88 ± 3 kJ/mol

---

# NNCC1(O)CS1
1. NNCC(=O)CS; barrier 121 ± 2 kJ/mol; ΔE -35 ± 2 kJ/mol
2. [CH2-]/[S+]=C(\O)CNN; barrier 249 ± 9 kJ/mol; ΔE 163 ± 2 kJ/mol